Computed reactions, easiest found (gas phase, no zero-point energy; reactants and products apart; closed-shell steps only)

Reactions of CC(=O)C(Cl)C(O)O
  C/C(O)=C\Cl.O=CO   Ea = 34.4 ± 0.6 kcal/mol; ΔE 13.4 ± 0.6 kcal/mol  (loss of formic acid)
  C/C(O)=C/Cl.O=CO   Ea = 36.5 ± 0.6 kcal/mol; ΔE 9.0 ± 0.6 kcal/mol  (loss of formic acid)
  CC(=O)C(Cl)C=O.O   Ea = 44.3 ± 0.6 kcal/mol; ΔE 15.1 ± 0.6 kcal/mol  (loss of water)
  C/C(O)=C(\Cl)C(O)O   Ea = 69.0 ± 0.6 kcal/mol; ΔE 10.7 ± 0.6 kcal/mol  ([1,3] hydrogen shift)
  C=C(O)C(Cl)C(O)O   Ea = 71.1 ± 0.6 kcal/mol; ΔE 11.1 ± 0.6 kcal/mol  ([1,3] hydrogen shift)
  C.O=C1O[C@H](O)[C@@H]1Cl   Ea = 86.5 ± 0.6 kcal/mol; ΔE 14.9 ± 0.6 kcal/mol  (loss of methane)

* * *

Reactions of O=C1CC(CS)=CN1
  OC1=NC=C(CS)C1   Ea = 53.8 ± 0.6 kcal/mol; ΔE 11.3 ± 0.6 kcal/mol  ([1,3] hydrogen shift)
  O=C1C[C@H]2CS[C@@H]2N1   Ea = 54.5 ± 2.1 kcal/mol; ΔE 23.0 ± 0.6 kcal/mol
  [O-]C1=CC(CS)C=[NH+]1   Ea = 55.9 ± 0.6 kcal/mol; ΔE 35.8 ± 0.6 kcal/mol  ([1,2] hydrogen shift)
  O=C1C/C(=C/S)CN1   Ea = 56.7 ± 2.1 kcal/mol; ΔE 1.5 ± 0.6 kcal/mol
  N=C/C(=C\C=O)CS   Ea = 59.4 ± 0.6 kcal/mol; ΔE 31.9 ± 0.6 kcal/mol
  [O-]C1=CC(CS)=C[NH2+]1   Ea = 72.8 ± 0.6 kcal/mol; ΔE 35.3 ± 0.6 kcal/mol  (hydrogen shift)
  O=C1CC(CS)C=N1   Ea = 82.0 ± 0.6 kcal/mol; ΔE 7.8 ± 0.6 kcal/mol

* * *

Reactions of CN1COC(C#N)(C#CN)O1
  CN1COC(=C=C=N)O1.[C-]#[NH+]   Ea = 48.7 ± 0.8 kcal/mol; ΔE 27.2 ± 0.8 kcal/mol
  C=NCOC(O)(C#N)C#CN   Ea = 54.8 ± 0.8 kcal/mol; ΔE -25.0 ± 0.8 kcal/mol
  CN(C=O)OC(=C=CN)C#N   Ea = 56.8 ± 0.8 kcal/mol; ΔE -17.6 ± 0.8 kcal/mol
  CN(CO)OC(=C=C=N)C#N   Ea = 58.8 ± 0.8 kcal/mol; ΔE 3.2 ± 0.8 kcal/mol
  CN1COC(C#N)(C=C=N)O1   Ea = 76.2 ± 0.8 kcal/mol; ΔE -15.3 ± 0.8 kcal/mol

* * *

Reactions of CCON1CC1
  C/C=N/OCC   Ea = 51.8 ± 2.0 kcal/mol; ΔE -25.4 ± 0.4 kcal/mol
  C=CNOCC   Ea = 55.7 ± 0.5 kcal/mol; ΔE -11.3 ± 0.4 kcal/mol
  C1=NC1.CCO   Ea = 66.1 ± 0.5 kcal/mol; ΔE -5.0 ± 0.4 kcal/mol  (loss of ethanol)

* * *

Reactions of CC[C@H]1[C@H](C)[C@@]1(N)Cl
  CC[C@@H]1C(=N)[C@H]1C.Cl   Ea = 35.9 ± 0.6 kcal/mol; ΔE 28.5 ± 0.6 kcal/mol  (loss of hydrogen chloride)
  CC[C-]1[C@H](C)[C@@]1([NH3+])Cl   Ea = 76.7 ± 0.6 kcal/mol; ΔE 72.2 ± 0.6 kcal/mol  ([1,3] hydrogen shift)
  CCC1=C(N)C1C.Cl   Ea = 78.8 ± 0.6 kcal/mol; ΔE 39.9 ± 0.6 kcal/mol  (loss of hydrogen chloride)
  CCCC(C)C(=N)Cl   Ea = 87.1 ± 0.6 kcal/mol; ΔE -14.3 ± 0.6 kcal/mol

* * *

Reactions of N#CC(=O)N1NO1
  N#CC(=O)[N+](=N)[O-]   Ea = 26.8 ± 2.1 kcal/mol; ΔE -42.2 ± 0.5 kcal/mol  (ring opening)
  N#CC(=O)/N=[NH+]\[O-]   Ea = 27.0 ± 2.1 kcal/mol; ΔE -46.5 ± 0.5 kcal/mol  (ring opening)
  N#C/C(O)=N/N=O   Ea = 44.6 ± 2.1 kcal/mol; ΔE -47.0 ± 0.5 kcal/mol

* * *

Reactions of NCON(C=S)CN
  C=N.NCN(O)C=S   Ea = 35.9 ± 0.6 kcal/mol; ΔE 16.5 ± 0.6 kcal/mol
  NC/N=C/S.NC=O   Ea = 41.0 ± 0.6 kcal/mol; ΔE -30.0 ± 0.6 kcal/mol
  NC/N=C\S.NC=O   Ea = 47.5 ± 0.6 kcal/mol; ΔE -30.1 ± 0.6 kcal/mol
  NCN=C=S.NCO   Ea = 70.6 ± 2.1 kcal/mol; ΔE -26.4 ± 0.6 kcal/mol

* * *

Reactions of C1=[S+][SiH-]O1.NC1NC1=S
  NCC(=S)/[NH+]=[Si-]\SC=O   Ea = -0.4 ± 0.7 kcal/mol; ΔE -68.5 ± 0.6 kcal/mol
  N/C=C([S-])\[NH+]=[SiH]\OC=S   Ea = 10.6 ± 0.6 kcal/mol; ΔE -38.6 ± 0.6 kcal/mol

* * *

Reactions of CC1CC=C1OCNN
  C=NN.CC1CCC1=O   Ea = 32.1 ± 0.7 kcal/mol; ΔE -3.6 ± 0.6 kcal/mol
  C=C/C(=C/C)OCNN   Ea = 37.2 ± 0.7 kcal/mol; ΔE -5.3 ± 0.6 kcal/mol  (ring opening)
  C=C/C(=C\C)OCNN   Ea = 44.5 ± 0.6 kcal/mol; ΔE -3.7 ± 0.6 kcal/mol  (ring opening)
  C=NN.CC1CC=C1O   Ea = 50.4 ± 0.6 kcal/mol; ΔE 11.1 ± 0.6 kcal/mol
  C[C@H]1CC[C@]12NNCO2   Ea = 60.4 ± 0.6 kcal/mol; ΔE -18.4 ± 0.6 kcal/mol

* * *

Reactions of CCP(Cl)SN
  C/C=P\SN.Cl   Ea = 56.7 ± 0.4 kcal/mol; ΔE 37.2 ± 0.4 kcal/mol  (loss of hydrogen chloride)
  C/C=P/SN.Cl   Ea = 57.2 ± 0.4 kcal/mol; ΔE 38.0 ± 0.4 kcal/mol  (loss of hydrogen chloride)
  CCP(N)(=S)Cl   Ea = 57.2 ± 2.1 kcal/mol; ΔE -36.0 ± 0.4 kcal/mol  ([1,2] shift of a group)
  CP(CCl)SN   Ea = 82.5 ± 0.5 kcal/mol; ΔE 16.9 ± 0.4 kcal/mol

* * *

Reactions of CCC(CCNC)NC
  C=C(CC)NC.[CH2-][NH2+]C   Ea = 86.4 ± 0.6 kcal/mol; ΔE 77.8 ± 0.6 kcal/mol
  CC.CN/C=C\CNC   Ea = 101.6 ± 0.6 kcal/mol; ΔE 16.8 ± 0.6 kcal/mol  (loss of ethane)
  CC/C=N/C.CCNC   Ea = 102.3 ± 0.6 kcal/mol; ΔE 14.5 ± 0.6 kcal/mol
  C/N=C/CCNC.CC   Ea = 103.5 ± 0.6 kcal/mol; ΔE 14.7 ± 0.6 kcal/mol  (loss of ethane)

* * *

Reactions of FC1=CCCCO1
  C=C.C=CC(=O)F   Ea = 44.7 ± 0.5 kcal/mol; ΔE 15.6 ± 0.5 kcal/mol  (retro-[4+2] cycloaddition)
  C=CCCC(=O)F   Ea = 59.5 ± 0.5 kcal/mol; ΔE -10.7 ± 0.5 kcal/mol